Retro-[2+2] cycloaddition, calculated (gas phase, no zero-point energy; closed-shell steps only; machine-learned potential, ±0.6 kcal/mol)

barrier in kcal/mol
O=C(O)C1=COC1=O>>C#CC(=O)O.O=C=O  47.8
CN1C(=N)NC1F>>CN=C=N.N=CF  55.7
NNNN1CCC1=O>>C=C.NNNN=C=O  56.1
C/N=C1\NCC1(C)C[SiH3]>>C=C(C)C[SiH3].CN=C=N  61.4
CN[C@H](CO)[C@]1(C)CCO1>>C=C(C)C(CO)NC.C=O  61.7
CN[C@H](CO)[C@]1(C)CCO1>>C=C.CNC(CO)C(C)=O  67.9